Calculated reaction energies (gas phase, no zero-point energy; machine-learned potential, ±0.5 kcal/mol)

Reactions of CB(CO)C(N)O

| product | reaction energy (kcal/mol) | kind |
|---|---|---|
| C[B-](O)(C=[NH2+])CO | -17 | [1,2] shift of a group |